Lowest calculated barriers found (electronic energies, gas phase; reactants and products apart; closed-shell steps only; from a machine-learned potential)

product, barrier, reaction energy (kcal/mol)

# CC[SiH]1C=CCN1O
CC[SiH]1C=CCNO1	46.3 ± 0.6	-15.0 ± 0.6
CC[Si@H](O)[C@@H]1[C@@H]2CN21	46.4 ± 0.6	-10.5 ± 0.6
CC[SiH]1C=CC=N1.O	56.7 ± 0.6	-26.9 ± 0.6
CC[Si]1=NCC=C1.O	68.7 ± 0.6	-6.0 ± 0.6
CC.On1ccc[siH]1	79.3 ± 0.6	35.9 ± 0.6

---

# CCOCC(C)CSC#CBr
C=C(C)COCC.S=C=CBr	41.0 ± 0.8	7.6 ± 0.8
CCO[C@H]1[C@@H](Br)[C]SC[C@@H]1C	52.4 ± 2.1	1.5 ± 0.8
CCOCC(C)/C=[S+]\[C-]=C\Br	66.9 ± 0.8	24.6 ± 0.8

---

# C[C@H]1[C@H](N)[C@@H]([SiH3])O[C@H]1SCl
C[C@@H]1C(=S)O[C@H]([SiH3])[C@H]1N.Cl	57.6 ± 0.7	-3.1 ± 0.7
C[C@H]1C=C([SiH3])O[C@H]1SCl.N	66.5 ± 0.8	10.3 ± 0.7
C[C@H]1[C@H](N)[C@@H]2O[C@H]1S[SiH2]2.Cl	67.5 ± 2.1	-24.6 ± 0.7
C[C@@H](/C(N)=C/[SiH3])[C@@H](O)SCl	84.9 ± 0.7	-3.5 ± 0.7

---

# C=C1C(=N)[C@]1(/C=C/C)[C@@H](C)S
C=C=C1N[C@@H](C)C=C1[C@@H](C)S	35.5 ± 2.2	-27.4 ± 0.8
C/C=C/[C@]12C(N)=C1CS[C@@H]2C	40.4 ± 0.8	-5.8 ± 0.8
C=C1C(=N)/C1=C\CC.CC=S	50.9 ± 0.8	29.4 ± 0.8
C=C[C@@](C#N)(/C=C/C)[C@@H](C)S	67.3 ± 0.8	-41.5 ± 0.8

---

# BN(O)C(C)([SiH3])P(C)N
B/N=C(/C)P(C)N.O[SiH3]	33.5 ± 0.6	-46.5 ± 0.6
BN(O)/C(C)=P/C.N[SiH3]	38.5 ± 0.6	14.4 ± 0.6

---

# C=CC(=C)N(N)C(C)O
C=C/C(C)=N/N.CC=O	38.6 ± 0.6	1.5 ± 0.6
C=C[C-](C)[N+](=N)C(C)O	40.9 ± 0.6	5.5 ± 0.6
C=CC(=C)NN.CC=O	45.0 ± 0.6	12.1 ± 0.6
C=C/C(C)=N\N.C=CO	58.3 ± 0.6	12.5 ± 0.6
C=C1[C@H](C)O[C@H](C)N1N	58.7 ± 0.6	-13.7 ± 0.6
C=C1CCOC(C)N1N	65.8 ± 0.6	-11.1 ± 0.6

---

# COCO[C@H](C)[C@H](C)CCl
C=C(C)C(C)OCOC.Cl	60.7 ± 0.7	17.4 ± 0.7
C=CC(C)CCl.COCO	71.4 ± 0.7	16.7 ± 0.7
CC(=O)C(C)CCl.COC	76.2 ± 0.7	6.1 ± 0.7
C=O.CO[C@H](C)[C@H](C)CCl	78.1 ± 0.7	16.9 ± 0.7
C.C[C@@H](OC=O)[C@H](C)CCl	90.8 ± 2.1	-18.3 ± 0.7
CO.C[C@H]1OCC[C@@H]1CCl	91.0 ± 0.7	3.0 ± 0.7

---

# CC(Br)/C=C\F.FCC1=COC1
C[C@H](Br)C[C@H](F)[C@H]1OC/C1=C\F	39.1 ± 0.9	-29.2 ± 0.8